Computed barriers and reaction energies (gas phase, no zero-point energy; reactants and products apart; closed-shell steps only; from a machine-learned potential)

N#CC(=C=O)[N:1]1[CH2:2][N:3]2C[CH:4]12>>N#CC(=C=O)/[N:1]=[CH:4]/C[N:3]=[CH2:2]
broken N1–C2, N3–C4
ΔE = -32.8 ± 0.7 kcal/mol   Ea = 20.6 ± 0.7 kcal/mol

BrSC1C=[CH:2]1.O=NC(O)C[NH2:1]>>O=N[C@H](O)C[NH2+:1][C@H:2]1[CH-][C@@H]1SBr
formed N1–C2
ΔE = 20.0 ± 0.8 kcal/mol   Ea = 26.7 ± 0.8 kcal/mol

BrSC1[CH:2]=[CH:3]1.NCC(N=O)[OH:1]>>NC[C@@H](N=O)[O:1][C@H:2]1[C@@H](SBr)[CH2:3]1
broken O1–H4; formed O1–C2, H4–C3
ΔE = -33.8 ± 0.8 kcal/mol   Ea = 42.5 ± 0.8 kcal/mol

C#CC1=C[CH2:1][S:2][C:3](=N)[O:4]1>>C#CC(C=[CH2:1])=[O:4].N=[C:3]=[S:2]
broken C1–S2, C3–O4
ΔE = 9.2 ± 0.6 kcal/mol   Ea = 40.4 ± 0.6 kcal/mol

C#CC1=CC[S:1][C:2](=[NH:3])O1>>C#C/C(=C/C[SH:1])O[C:2]#[N:3]
broken S1–C2, N3–H4; formed S1–H4
ΔE = 20.8 ± 0.6 kcal/mol   Ea = 68.0 ± 0.6 kcal/mol

N=C1OC(C#[CH:1])=C[CH2:2]S1>>N=C1OC(=C=[CH2:1])C=[CH:2]S1
broken C2–H3; formed C1–H3
ΔE = -1.1 ± 0.6 kcal/mol   Ea = 80.2 ± 0.6 kcal/mol

CC1(C)C[C@@H:1](C)[C@:2]1(Cl)[F:3]>>CC1(C)C[C:1](C)=[C:2]1Cl.[FH:3]
broken C1–H4, C2–F3; formed F3–H4
ΔE = 16.5 ± 0.7 kcal/mol   Ea = 65.5 ± 0.6 kcal/mol

C[C@H]1C[C:1](C)([CH3:2])[C@@:3]1(F)Cl>>C[C@@H](C[C:1](C)=[CH2:2])[C@H:3](F)Cl
broken C1–C3, C2–H4; formed C3–H4
ΔE = 1.3 ± 0.6 kcal/mol   Ea = 91.8 ± 0.6 kcal/mol

C[C@H]1[C@@](F)(Cl)[C:2](C)([CH3:3])[CH2:1]1>>CC(C(F)(Cl)[C:2](C)=[CH2:3])[CH3:1]
broken C1–C2, C3–H4; formed C1–H4
ΔE = -0.5 ± 0.6 kcal/mol   Ea = 99.1 ± 0.7 kcal/mol

C(/C=C\C=[CH:1]/c1cccs1)=[CH2:2]>>C1=C[CH:1](c2cccs2)[CH2:2]C=C1
formed C1–C2
ΔE = -14.1 ± 0.8 kcal/mol   Ea = 34.9 ± 0.8 kcal/mol

NC/C=C/[CH:1]=C\C=C/[N+](=O)[O-:2]>>NC/C=C/[CH:1]1C=CC=[N+]([O-])[O:2]1
formed C1–O2
ΔE = 6.2 ± 0.8 kcal/mol   Ea = 33.7 ± 0.8 kcal/mol

NC/[CH:2]=C/C=C\C=[CH:1]/[N+](=O)[O-]>>NC[C@@H:2]1C=CC=C[C@@H:1]1[N+](=O)[O-]
formed C1–C2
ΔE = -18.9 ± 0.8 kcal/mol   Ea = 50.8 ± 2.1 kcal/mol

NC/C=C/C=C\C=[CH:1]/[N+:2](=O)[O-:3]>>NC/C=C/C=C\C=[CH:1]/[O:3][N:2]=O
broken C1–N2; formed C1–O3
ΔE = -1.0 ± 0.8 kcal/mol   Ea = 57.2 ± 0.8 kcal/mol

NC/C=C/C=C\C=[CH:1]/[N+](=O)[O-:2]>>NC/C=C/C=C\C=[C-:1]/[N+](=O)[OH:2]
broken C1–H3; formed O2–H3
ΔE = 38.2 ± 0.8 kcal/mol   Ea = 63.5 ± 0.8 kcal/mol